Addition, calculated barrier and reaction energy (gas phase, no zero-point energy; relative to the pair in contact; closed-shell steps only)

(barrier, reaction energy; kcal/mol)
C=CB(O)O.C=[N+]([O-])[O-] | O=[N+]([O-])CCC=[B-](O)O | 20.9 ± 0.6 | 14.1 ± 0.6
CO.[C-]#CCC#N | CO/C=[C-]/CC#N | 26.5 ± 0.5 | -0.2 ± 0.5
C#CS(C)(=O)=O.C=[N+]([O-])[O-] | CS(=O)([O-])=C=CC[N+](=O)[O-] | 8.4 ± 0.7 | -24.0 ± 0.7
N#CN.[O-]c1ccccc1 | N=C(N)C1C=CC=C=C1[O-] | 91.7 ± 0.7 | 57.6 ± 0.7
NC#C[O-].O | N[C-]=C(O)O | 46.5 ± 0.3 | 22.4 ± 0.3
C=[N+]([O-])[O-].CC(=O)OC1=CC(=O)OC1=O | C=[N+]([O-])OC1(OC(C)=O)C=C([O-])OC1=O | 8.2 ± 1.1 | 5.9 ± 1.1
C#CS(C)(=O)=O.C=[N+]([O-])[O-] | C=[N+]([O-])OC=C=S(C)(=O)[O-] | 15.7 ± 0.7 | 1.7 ± 0.7
C=[N+]([O-])[O-].CN(C)/C=C/CCO | C[N+](C)=CC(CCO)CN([O-])[O-] | 28.6 ± 0.9 | 25.1 ± 2.3